Computed reactions, easiest found (gas phase, electronic energies; products apart; closed-shell steps only; from a machine-learned potential)

reaction, reaction energy, barrier (kcal/mol)
FC1(F)CC1(Cl)Br >> C=C(Cl)C(F)(F)Br  -17 ± 1  49 ± 1
FC1(F)CC1(Cl)Br >> C=C(Br)C(F)(F)Cl  -18 ± 1  53 ± 1
FC1(F)CC1(Cl)Br >> Cl.FC1(F)C=C1Br  26 ± 1  76 ± 1
FC1(F)CC1(Cl)Br >> F.FC1=CC1(Cl)Br  34 ± 1  82 ± 1
FC1(F)CC1(Cl)Br >> F[C@@]1(Br)C[C@]1(F)Cl  4 ± 1  93 ± 1
COC(O)(O)C(C)(F)S >> CC(F)(S)C(=O)O.CO  7 ± 1  41 ± 1
COC(O)(O)C(C)(F)S >> COC(=O)C(C)(F)S.O  1 ± 1  42 ± 1
COC(O)(O)C(C)(F)S >> COC(O)(O)C(C)=S.F  11 ± 1  47 ± 1
COC(O)(O)C(C)(F)S >> COC(O)(O)C(F)CS  3 ± 1  107 ± 1
C=C(Cl)C1(CC)COC1 >> C=C(Cl)C(=C)CC.C=O  8 ± 1  66 ± 1
C=C(Cl)C1(CC)COC1 >> CC[C@]12COC[C@@]1(Cl)C2  -14 ± 1  72 ± 2
C=C(Cl)C1(CC)COC1 >> C[C@H]1C2(COC2)[C@]1(C)Cl  8 ± 1  80 ± 2
C=C(Cl)C1(CC)COC1 >> CC1(Cl)CCC12COC2  1 ± 1  104 ± 1